Calculated reactions (gas phase, no zero-point energy; relative to the pair in contact; products in contact)

N/C=C\C=[O:1].[NH4+:2] → [NH2+]=C/C=C\[OH:1].[NH3:2] (hydrogen transfer between molecules): broken N2–H3; formed O1–H3; ΔE = -3 ± 2 kJ/mol, barrier 37 ± 2 kJ/mol

* * *

CC(=O)C/[CH:1]=C/C=O.[N-]=[N+]=[N-:2] → CC(=O)C[CH:1](/C=C\[O-])[N:2]=[N+]=[N-] (addition): formed C1–N2; ΔE = 20 ± 3 kJ/mol, barrier 38 ± 3 kJ/mol

* * *

C[C:2](=O)[O:1]/C=C/C=O.[BH4-:3] → C[CH:2]=O.O=C/C=C/[O-:1].[BH3:3] (loss of acetaldehyde): broken O1–C2, B3–H4; formed C2–H4; ΔE = 35 ± 3 kJ/mol, barrier 39 ± 3 kJ/mol

CC(=O)O/[CH:1]=C/C=O.[BH4-:2] → CC(=O)O[CH2:1]/C=C/[O-].[BH3:2] (hydrogen transfer between molecules): broken B2–H3; formed C1–H3; ΔE = 16 ± 3 kJ/mol, barrier 42 ± 3 kJ/mol

CC(=O)O/[CH:1]=C/C=O.[BH4-:2] → CC(=O)O[CH2:1]/C=C\[O-].[BH3:2] (hydrogen transfer between molecules): broken B2–H3; formed C1–H3; ΔE = 17 ± 3 kJ/mol, barrier 50 ± 3 kJ/mol

CC(O/C=C/C=O)=[O:1].[BH4-:2] → C[C-](O/C=C/C=O)[O:1][BH2:2].[H:3][H:4] (exchange): broken B2–H3, B2–H4; formed O1–B2, H3–H4; ΔE = 113 ± 3 kJ/mol, barrier 315 ± 9 kJ/mol

* * *

O=C/C=[CH:1]/Oc1ccccc1.[BH4-:2] → [BH3:2].[O-]/C=C\[CH2:1]Oc1ccccc1 (hydrogen transfer between molecules): broken B2–H3; formed C1–H3; ΔE = 23 ± 4 kJ/mol, barrier 43 ± 4 kJ/mol

* * *

O=C/C=[CH:1]\[SiH3].[BH4-:2] → [BH3:2].[O-]/C=C/[CH2:1][SiH3] (hydrogen transfer between molecules): broken B2–H3; formed C1–H3; ΔE = 38 ± 2 kJ/mol, barrier 41 ± 2 kJ/mol

O=C/[CH:2]=[CH:1]\[SiH3].[BH4-:3] → O=C[C@@H:2]1[C@H:1]([SiH3])[BH2-:3]1.[H:4][H:5] (exchange): broken B3–H4, B3–H5; formed C1–B3, C2–B3, H4–H5; ΔE = -59 ± 2 kJ/mol, barrier 214 ± 2 kJ/mol

* * *

CC(C)(C)/[CH:1]=C/C=O.[BH4-:2] → CC(C)(C)[CH2:1]/C=C\[O-].[BH3:2] (hydrogen transfer between molecules): broken B2–H3; formed C1–H3; ΔE = 56 ± 3 kJ/mol, barrier 71 ± 3 kJ/mol

C[C:1](C)(/C=C/C=O)[CH3:2].[BH4-:3] → C[C:1](C)=C/C=C\[O-].[BH3:3].[CH4:2] (loss of methane): broken C1–C2, B3–H4; formed C2–H4; ΔE = 109 ± 3 kJ/mol, barrier 239 ± 3 kJ/mol

CC(C)(C)/[CH:1]=[CH:2]/C=O.[BH4-:3] → CC(C)(C)[C@H:1]1[C@H:2](C=O)[BH2-:3]1.[H:4][H:5] (exchange): broken B3–H4, B3–H5; formed C1–B3, C2–B3, H4–H5; ΔE = -15 ± 3 kJ/mol, barrier 289 ± 3 kJ/mol

CC(C)(C)/C=C/C=[O:1].[BH4-:2] → CC(C)(C)/C=C/[CH-][O:1][BH2:2].[H:3][H:4] (exchange): broken B2–H3, B2–H4; formed O1–B2, H3–H4; ΔE = 91 ± 3 kJ/mol, barrier 299 ± 9 kJ/mol